Reactions found by calculation (electronic energies, gas phase; products apart)

reactant: CNC(ON)=[C:1]=C(C)[OH:2]
product: CN/C(ON)=[CH:1]/C(C)=[O:2]
bonds: broken O2–H3; formed C1–H3
barrier: 128 ± 3 kJ/mol
reaction energy: -126 ± 3 kJ/mol

reactant: CN[C:1](=C=C(C)[OH:2])[O:3]N
product: CN[C:1]#CC(C)=[O:2].N[OH:3]
bonds: broken C1–O3, O2–H4; formed O3–H4
barrier: 148 ± 3 kJ/mol
reaction energy: 47 ± 3 kJ/mol

reactant: CN[C:1](=C=[C:2](C)O)[O:3][NH2:4]
product: CN[C:1]#C[CH:2](C)O.[O:3]=[NH:4]
bonds: broken C1–O3, N4–H5; formed C2–H5
barrier: 234 ± 3 kJ/mol
reaction energy: 156 ± 9 kJ/mol


reactant: CCN[C:2](F)(C=[CH2:1])[CH2:3]N=[NH:4]
product: CCN/[C:2](F)=C/[CH2:1][NH:4]N=[CH2:3]
bonds: broken C2–C3; formed C1–N4
barrier: 206 ± 3 kJ/mol
reaction energy: -6 ± 3 kJ/mol

reactant: CCNC(F)([CH:2]=[CH2:1])[CH2:3]N=N
product: CCN[C@@]1(F)[C@@H:2]([CH3:1])[C@@H:3]1N=N
bonds: broken C3–H4; formed C1–H4, C2–C3
barrier: 350 ± 9 kJ/mol
reaction energy: 16 ± 3 kJ/mol

reactant: CCNC(F)([CH:2]=[CH2:1])[CH2:3]N=[NH:4]
product: CCNC1(F)[CH2:2][CH2:1][NH:4]N=[CH:3]1
bonds: broken C3–H5; formed C1–N4, C2–H5
barrier: 374 ± 9 kJ/mol
reaction energy: -111 ± 3 kJ/mol


reactant: ClC(C1=C([OH:2])CO1)=[CH2:1]
product: Cl/C(=C1\OCC1=[O:2])[CH3:1]
bonds: broken O2–H3; formed C1–H3
barrier: 123 ± 2 kJ/mol
reaction energy: -79 ± 2 kJ/mol

reactant: C=C(Cl)C1=C(O)[CH2:1][O:2]1
product: C=C(Cl)C(C(O)=[CH2:1])=[O:2]
bonds: broken C1–O2
barrier: 124 ± 2 kJ/mol
reaction energy: -118 ± 2 kJ/mol

reactant: C=[C:1](C1=C([OH:3])CO1)[Cl:2]
product: C=[C:1]=C1OCC1=[O:3].[ClH:2]
bonds: broken C1–Cl2, O3–H4; formed Cl2–H4
barrier: 163 ± 2 kJ/mol
reaction energy: 70 ± 2 kJ/mol

reactant: C=C(Cl)[C:1]1=C([OH:2])CO1
product: C=C(Cl)[CH:1]1OCC1=[O:2]
bonds: broken O2–H3; formed C1–H3
barrier: 265 ± 2 kJ/mol
reaction energy: -52 ± 2 kJ/mol

reactant: O[C:2]1=C(C(Cl)=[CH2:1])OC1
product: O[C:2]12COC1=C(Cl)[CH2:1]2
bonds: formed C1–C2
barrier: 278 ± 2 kJ/mol
reaction energy: 158 ± 2 kJ/mol

reactant: OC1=C(C(Cl)=[CH2:1])O[CH2:2]1
product: OC1=[CH:2]O/C1=C(/Cl)[CH3:1]
bonds: broken C2–H3; formed C1–H3
barrier: 307 ± 3 kJ/mol
reaction energy: 16 ± 2 kJ/mol


reactant: CC(=C(S)N=[O:2])[CH3:1]
product: CC(/C(S)=N\[OH:2])=[CH2:1]
bonds: broken C1–H3; formed O2–H3
barrier: 119 ± 2 kJ/mol
reaction energy: -27 ± 2 kJ/mol

reactant: C[C:1](C)=C(S)N=[O:2]
product: C[C:1]1(C)C(S)=N[O:2]1
bonds: formed C1–O2
barrier: 154 ± 2 kJ/mol
reaction energy: -6 ± 2 kJ/mol

reactant: C[C:2](=C(S)N=[O:3])[CH3:1]
product: C[CH:2]1C(S)=N[O:3][CH2:1]1
bonds: broken C1–H4; formed C1–O3, C2–H4
barrier: 255 ± 2 kJ/mol
reaction energy: -71 ± 2 kJ/mol

reactant: CC(C)=[C:1]([SH:2])[N:3]=O
product: CC(C)=[C:1]=[S:2].O=[NH:3]
bonds: broken C1–N3, S2–H4; formed N3–H4
barrier: 442 ± 9 kJ/mol
reaction energy: 149 ± 2 kJ/mol